Lowest calculated barriers found (electronic energies, gas phase; from a machine-learned potential)

CC/C=[O+]\C

| product | barrier (kcal/mol) | reaction energy (kcal/mol) | kind |
|---|---|---|---|
| C[O+]=C(C)C | 49.6 ± 0.2 | -13.9 ± 0.2 |  |

CC1C=C(N)C=NC1

| product | barrier (kcal/mol) | reaction energy (kcal/mol) | kind |
|---|---|---|---|
| CC1C=NC=C(N)C1 | 43.5 ± 0.6 | -1.4 ± 0.6 | [1,5] hydrogen shift |
| C=N/C=C(N)\C=C\C | 45.3 ± 0.6 | +16.4 ± 0.6 | ring opening |
| CC1=CC(N)=CNC1 | 49.7 ± 0.6 | +3.9 ± 0.6 | [1,5] hydrogen shift |
| C[C@@H]1C=N[C@H]2[C@H](N)[C@H]21 | 67.0 ± 0.6 | +12.9 ± 0.6 |  |
| CN1C=C(N)C=CC1 | 67.4 ± 0.6 | +11.3 ± 0.6 | [1,5] shift of a group |
| C[C@@H]1C=N[C@@H]2[C@@H](N)[C@@H]21 | 67.9 ± 0.6 | +13.8 ± 0.6 |  |
| CC1CN=CC(=N)C1 | 68.5 ± 0.6 | -2.7 ± 0.6 | [1,3] hydrogen shift |
| CC12CC(N)=CN1C2 | 68.6 ± 0.6 | +18.0 ± 0.6 |  |
| C=C/C=C(/N)CN=C | 84.0 ± 0.6 | +21.4 ± 0.6 |  |